Addition, calculated (electronic energies, gas phase; relative to separate molecules; closed-shell steps only; machine-learned potential)

barrier, reaction energy in kcal/mol
C=C[SiH](C)C.O=C(O)O → C=C[Si](C)(C)OC(O)O: 43 ± 1, -25 ± 1
CB(C)CCS.O=C(Cl)OCF → CB(C)C[C@H](S)[C@@](O)(Cl)OCF: 84 ± 1, -9 ± 1
BCCC1=CC1.S/C=C/CS → BCC[C@H]1C[C@@H]1[C@H](C=S)CS: 15 ± 1, -49 ± 1
C=C1CCC1P.NC1COC1=S → C[C@]1(N[C@@H]2COC2=S)CC[C@H]1P: 58 ± 1, -22 ± 1
C=C(Cl)C1=CC1.O=C(F)SSF → C=C(Cl)C1=C[C@H]1[C@@](O)(F)SSF: 28 ± 1, -11 ± 1
CCNSCO.S=CC(S)SS → CCNSCO[C@H](S)[C@H](S)SS: 26 ± 1, -14 ± 1
NC=C=NCCl.SC1C=CN1 → NC/C(=N/CCl)SC1C=CN1: 39 ± 1, -35 ± 1
NCOC=O.OCC1CSC1 → NCO[C@H](O)[C@@H]1SC[C@@H]1CO: 80 ± 1, -5 ± 1
CC1=NCC1O.[SiH3]C1CN1 → C[C@]1(N2C[C@@H]2[SiH3])NC[C@@H]1O: 42 ± 1, -22 ± 1
C=CCC1=CNO1.OC1=CCSC1 → C=CC[C@H]1ON[C@@H]1[C@H]1CSCC1=O: 30 ± 1, -38 ± 1
CC(C)(C)C=O.N=C=C=NCCl → CC(C)(C)C(=O)C(=N)/C=N\CCl: 36 ± 2, -49 ± 1
C=C(C)CN1NN1.OCC1=NC=CN1 → C=C(CN1NN1)CC1(CO)NC=CN1: 48 ± 1, +11 ± 1
BCCC1=CC1.S/C=C/CS → BCC[C@H]1C[C@@H]1[C@@H](C=S)CS: 16 ± 1, -47 ± 1
CC(S)CC#N.CNC(C)(C)P → CC(S)CC(=N)CNC(C)(C)P: 95 ± 1, -8 ± 1
C=CC(=O)PF.SC1CN=C1Cl → CC(C(=O)PF)N1CC(S)=C1Cl: 32 ± 1, -15 ± 1
C=C(S)N=N.NCPO → CC(S)(N=N)P(O)CN: 29 ± 2, -29 ± 1
C/N=C(\N)Cl.NN/C(F)=C/S → C=N[C@](N)(Cl)[C@@H](S)[C@H](F)NN: 45 ± 1, -14 ± 1
C=NC(=O)N=O.COC1(C)CN1 → C=N[C@](O)(N=O)N1C[C@@]1(C)OC: 27 ± 2, -16 ± 2
C=C(O)P(C)Cl.C=CC=C=C=N → C=CC=C=C(N)CC(=O)P(C)Cl: 24 ± 1, -37 ± 1
B/C=C/C(C)S.CC/C(O)=C\O → BC[C@H]([C@@H](C)S)[C@H](O)C(=O)CC: 16 ± 1, -32 ± 1
CC(Br)C(F)=S.O=CC1CPC1 → C[C@H](Br)[C@@H](F)SOC=C1CPC1: 43 ± 1, +9 ± 1
C[C@H]1N[Si@]1(C)Cl.OC1(S)C=CC1 → C[C@H]1N([C@@H]2C[C@@](O)(S)C2)[Si@]1(C)Cl: 44 ± 1, -28 ± 1
CBOC.COCN=C=N → CBOC/C(N)=N\COC: 82 ± 1, -22 ± 1
C=C[SiH](C)C.O=C(O)O → C[SiH](C)CCOC(=O)O: 28 ± 1, -17 ± 1
B1C=CNC1.FC1=CON1 → F[C@]1([C@H]2BCN=C2)CON1: 31 ± 1, -25 ± 1